Partners for OB(O)C1CO1: lowest computed barriers found (gas phase, electronic energies; reactants and products apart; closed-shell steps only; ±3 kJ/mol)

barrier and reaction energy in kJ/mol
dimethylamine → C[NH+](C)C(CO)B([O-])O   71   -45
hydrogen bromide → O[B-]([OH2+])(Br)C1CO1   78   26
methanol → COB(O)C1CO1.O   89   6
hydrogen cyanide → O/C=N\B(O)C1CO1   176   17
formic acid → O=COCC(O)B(O)O   189   -112
cyclopentadiene → OB(O[C@H]1C=CCC1)[C@@H]1CO1   204   -41
isoprene → C=CC(C)(C)OB(O)C1CO1   227   -42
hydrazine → NNCC(O)B(O)O   239   -106
trimethylphosphine → C.CP(C)OB(O)C1CO1   318   -39